[R]CS with phosphaethene (addition): calculated barriers against R (electronic energies, gas phase; relative to separate molecules; lowest routes found; machine-learned potential, ±0.5 kcal/mol)

R = bromo: C=P.SCBr → CPSCBr

R,barrier / kcal/mol,reaction energy / kcal/mol
methyl,28,-39
chloromethyl,29,-40
2-thienyl,29,-42
bromo,29,-41
carboxy,29,-41
acetamido,30,-40
cyclobutyl,30,-39
H,30,-39
fluoromethyl,30,-39
hydroxy,30,-39
fluoro,31,-40
isopropyl,31,-40
carbamoyl,31,-40
cyanomethyl,32,-39
acetoxy,34,-39
2-oxopropyl,34,-39